Lowest calculated barriers found (gas phase, electronic energies; reactants and products apart; machine-learned potential, ±0.6 kcal/mol)

Reactant: BO.CC#C/C=C/N(C)C
Product: CC#CC(BO)CN(C)C
Reaction energy: -26.1 kcal/mol
Barrier: 14.0 kcal/mol

Reactant: BO.CC#C/C=C/N(C)C
Product: CC#CCC(BO)N(C)C
Reaction energy: -24.2 kcal/mol
Barrier: 26.4 kcal/mol

Reactant: BO.CC#C/C=C/N(C)C
Product: BOC(CC#CC)N(C)C
Reaction energy: -11.2 kcal/mol
Barrier: 30.7 kcal/mol

Reactant: BO.CC#C/C=C/N(C)C
Product: CC=C=CC1[BH-](O)[N+]1(C)C
Reaction energy: -21.3 kcal/mol
Barrier: 42.9 kcal/mol

Reactant: BO.CC#C/C=C/N(C)C
Product: BOC(C#CC)CN(C)C
Reaction energy: -2.4 kcal/mol
Barrier: 62.1 kcal/mol

---

Reactant: BO.CN(C)/C=C/CN
Product: CN(C)C(BO)CCN
Reaction energy: -26.0 kcal/mol
Barrier: 19.0 kcal/mol

Reactant: BO.CN(C)/C=C/CN
Product: BOC(CCN)N(C)C
Reaction energy: -15.5 kcal/mol
Barrier: 26.9 kcal/mol

---

Reactant: BO.C=CN(C)C
Product: CN(C)CCBO
Reaction energy: -28.3 kcal/mol
Barrier: 8.6 kcal/mol

Reactant: BO.C=CN(C)C
Product: CC(BO)N(C)C
Reaction energy: -28.8 kcal/mol
Barrier: 24.4 kcal/mol

Reactant: BO.C=CN(C)C
Product: BOC(C)N(C)C
Reaction energy: -16.6 kcal/mol
Barrier: 25.2 kcal/mol

Reactant: BO.C=CN(C)C
Product: CN(C)/C=C/BO.[H][H]
Reaction energy: -7.2 kcal/mol
Barrier: 34.8 kcal/mol

Reactant: BO.C=CN(C)C
Product: CN(C)/C=C\BO.[H][H]
Reaction energy: -2.3 kcal/mol
Barrier: 37.6 kcal/mol

Reactant: BO.C=CN(C)C
Product: C=CN(C)CBO.[H][H]
Reaction energy: 4.7 kcal/mol
Barrier: 43.0 kcal/mol